Addition, calculated reaction energy and barrier (gas phase, no zero-point energy; relative to separate molecules; closed-shell steps only)

(reaction energy, barrier; kcal/mol)
CC=C=C=CCl.CNC1=CCN1 → CNC1=NC[C@@H]1[C@H](C)C#CCCl: -46.8 ± 0.8, 14.3 ± 0.9
C=CCC=C.CC(F)C1C=C1 → C=C/C=C\C[C@@H]1C[C@H]1[C@@H](C)F: -54.7 ± 0.8, 20.6 ± 0.8
F/C(Cl)=C\S.N=CC#CN=S → [NH-]C=C=C(N=S)C(F)(Cl)C=[SH+]: 23.5 ± 2.1, 29.5 ± 2.1
C=C1ONC1=O.CN(Br)CN → CN(Br)CNC1(C)ONC1=O: -25.3 ± 0.8, 59.4 ± 0.8
C=C1NOC1=N.CNN1C=CC1 → CNN1CC(CC2=NOC2=N)C1: -39.1 ± 0.8, 23.7 ± 0.8
B1CC=NC1.Cc1nsc(Br)c1Cl → C[C@@]1([C@@H]2CBC=N2)NSC(Br)=C1Cl: 4.3 ± 0.9, 35.6 ± 0.9
C=C1NOC1=N.CNN1C=CC1 → CNN1CCC1CC1=NOC1=N: -40.7 ± 0.8, 23.3 ± 0.9
F/C(Cl)=C\S.N=CC#CN=S → FC(Cl)(C=[SH+])NC=C=C=N[S-]: -9.0 ± 2.1, 22.6 ± 2.2
N#C/C=N\CO.N=C1CSC1F → N#C/C=N\CO[C@@]1(N)CS[C@@H]1F: -18.0 ± 0.8, 35.6 ± 0.8
CCC=C=C=S.C[C@@]1(F)O[C@H]1S → CCCC(=C=S)S[C@@H]1O[C@@]1(C)F: -33.7 ± 0.8, 33.0 ± 2.2
C#CC(=O)C=C.S=C=C1C2CN12 → C=CC([O-])=C=CC(=S)C1=[N+]2CC12: -0.2 ± 2.2, 24.5 ± 2.2
CC#CC(=O)S.S=C1CN=CS1 → C=C=C(C(=O)S)C1NCC(=S)S1: -16.4 ± 0.9, 34.4 ± 0.8
C/C=N/CC#N.Cc1csc(S)c1 → C=C1C=C(S)SC1C(=N)C/N=C/C: 7.0 ± 0.9, 39.7 ± 0.9
CC1=C[SiH2]1.S=C1CSCO1 → C=C1[SiH2][C@@H]1S[C@H]1CSCO1: -6.6 ± 0.7, 34.3 ± 0.7
C/C=N/CC#N.Cc1csc(S)c1 → C/C=N/C=C=NC1(S)CC(C)=CS1: 25.7 ± 0.9, 51.5 ± 0.9